Retro-[2+2] cycloaddition, calculated barrier and reaction energy (gas phase, no zero-point energy; products apart; closed-shell steps only)

(barrier, reaction energy; eV)
CSC(C)(N=N)C1COC1 | C=CC(C)(N=N)SC.C=O | 3.01 ± 0.03 | 0.50 ± 0.03
PC1OCO1 | C=O.O=CP | 1.60 ± 0.02 | -0.11 ± 0.02
COC1(O)CC(=O)O1 | C=C(O)OC.O=C=O | 0.86 ± 0.01 | -0.31 ± 0.01
SCON1CCC1 | C=C.C=NOCS | 2.84 ± 0.09 | 0.50 ± 0.02
COC1(O)CC(=O)O1 | C=C=O.COC(=O)O | 1.90 ± 0.01 | 0.31 ± 0.01
NC1=NC(CBr)N1 | N#CN.N=CCBr | 2.80 ± 0.02 | 0.34 ± 0.02